Calculated relative energies of isomers, kJ/mol (gas phase, no zero-point energy; best shapes found; machine-learned potential)

| isomer | energy |
|---|---|
| C=C(C=N)NC | 0 |
| C/N=C(/C)C=N | 16 ± 2 |
| C=NC(=C)CN | 43 ± 2 |
| C/N=C1/CC1N | 125 ± 2 |

| isomer | energy |
|---|---|
| C/C=C\CC(=O)OC | 0 |
| CO[C@H]1C=C[C@H](C)O1 | 68 ± 1 |
| C=C/C=C\C(O)OC | 111 ± 1 |

| isomer | energy |
|---|---|
| CN(C)CC(N)=O | 0 |
| CN(C)CC(=N)O | 51 ± 2 |
| CN1CC(N)(O)C1 | 118 ± 2 |

| isomer | energy |
|---|---|
| C#C[C@]1(C)ONS[C@@H]1P | 0 |
| C=C=C(C)C(=P)SNO | 7 ± 3 |
| C#CC(C)(NO)C(P)=S | 16 ± 3 |
| C#C/C(C)=C(/P)SNO | 26 ± 3 |
| C=C=C(C)/C(P)=[S+]\[N-]O | 89 ± 3 |
| C#CC(C)/C(P)=[S+]\N[O-] | 137 ± 3 |

| isomer | energy |
|---|---|
| C/C=C([SiH3])\C=C(\C)N | 0 |
| C/C=C/C([SiH3])=C(\C)N | 2 ± 2 |
| C/C=C\C([SiH3])=C(/C)N | 6 ± 2 |
| C/C=C([SiH3])\C=C(/C)N | 10 ± 2 |
| C/C=C([SiH3])/C=C(\C)N | 18 ± 2 |
| C[C@H]1[C@@H]2[C@]1([SiH3])[C@@]2(C)N | 136 ± 2 |

| isomer | energy |
|---|---|
| CB/C=C1/CC=C1C | 0 |
| C=CC(C)=C=CBC | 15 ± 2 |
| C#CC/C=C(/C)BC | 58 ± 2 |
| CBCC1=CC=C1C | 171 ± 2 |

| isomer | energy |
|---|---|
| CC1=C(S)[C@@H](C)[C@H](O)[C@H]1C | 0 |
| C/C=C1/OC[C@@H](C)[C@@]1(C)S | 46 ± 3 |
| C/C=C1/S[C@]1(C)[C@H](C)CO | 99 ± 3 |
| CC#C[C@](C)(S)[C@H](C)CO | 151 ± 3 |
| CC1OCC(C)C2(C)[SH+][C-]12 | 279 ± 3 |

| isomer | energy |
|---|---|
| C=C1SCCCC1C | 0 |
| C1CS[C@H]2CC[C@H]2C1 | 38 ± 2 |
| SCCCC1C=CC1 | 131 ± 2 |

| isomer | energy |
|---|---|
| C=C/C=C(/CO)CCl | 0 |
| C/C=C\C(=C\Cl)CO | 9 ± 2 |
| C=C(/C=C\CCl)CO | 14 ± 2 |
| OCC1(CCl)C=CC1 | 39 ± 2 |
| C/C=C\C1(CCl)CO1 | 54 ± 2 |
| C=CCC1(CCl)CO1 | 55 ± 2 |

| isomer | energy |
|---|---|
| C=C(C)C(=C)C | 0 |
| C=CCC(=C)C | 24 ± 1 |
| C[C@@]12C[C@@]1(C)C2 | 111 ± 1 |
| CCC1=C(C)C1 | 134 ± 1 |